Calculated barriers (electronic energies, gas phase; relative to separate molecules; closed-shell steps only)

reaction, barrier (kcal/mol)
C=C1ONC1O.S=c1cn[nH]o1 >> C[C@@]1([C@H]([N+]#N)C([O-])=S)ON[C@H]1O  15.1 ± 0.9
CC1=C(CO)C(C)(C)ON1 >> CC(C)=C(CO)/C(C)=[NH+]\[O-]  34.1 ± 0.7
CC1=C(CO)C(C)(C)ON1 >> CC1=C(CO)C(C)(C)[OH+][N-]1  54.3 ± 0.7
CC1=C(CO)C(C)(C)ON1 >> C.Cc1noc(C)c1CO  63.3 ± 0.7
CC1=C(CO)C(C)(C)ON1 >> C=O.CC1=CC(C)(C)ON1  64.2 ± 0.7
CNC(N)C(C)(C)ON >> CC(C)(C=N)ON.CN  52.7 ± 0.6
CNC(N)C(C)(C)ON >> C/N=C\C(C)(C)ON.N  64.4 ± 0.6
CNC(N)C(C)(C)ON >> C=C(C)C(N)NC.NO  66.5 ± 0.6
CNC(N)C(C)(C)ON >> CCC(=O)C(N)NC.N  80.0 ± 2.1
C/C=C/C/N=C/C >> C=CCC.CC#N  46.4 ± 0.5
C/C=C/C/N=C/C >> C=CC1CN1CC  66.1 ± 0.5
C/C=C/C/N=C/C >> C=CNC/C=C/C  68.0 ± 0.5
C/C=C/C/N=C/C >> C=CN1CC1CC  72.7 ± 0.6
C/C=C/C/N=C/C >> C/C=N/C=C/CC  77.2 ± 0.5
CC(N)O/C=C/NO[SiH3] >> CC(N)OC/C=[NH+]\[SiH2][O-]  24.0 ± 0.7
CC(N)O/C=C/NO[SiH3] >> CC(N)OCC=N.O=[SiH2]  27.7 ± 0.6
CC(N)O/C=C/NO[SiH3] >> CC=N.O=CCNO[SiH3]  34.2 ± 0.6
CC(N)O/C=C/NO[SiH3] >> C=CN.O=CCNO[SiH3]  41.2 ± 0.6
CC(N)O/C=C/NO[SiH3] >> CC=N.O/C=C/NO[SiH3]  46.2 ± 0.6
C=C1C=CNC1.CCN1SC1=O >> CCN1C(=O)SCC2=CC1NC2  19.4 ± 2.2
Nn1[nH]cc(S)c1=O >> N=NC(=O)/C(S)=C\N  45.6 ± 0.6
Nn1[nH]cc(S)c1=O >> Nn1ncc(S)c1O  45.8 ± 0.6
Nn1[nH]cc(S)c1=O >> N[N+]1=NCC(S)=C1[O-]  46.3 ± 0.6
CC[C@@](C)(F)[C@H](C)O >> CC/C(C)=C(/C)O.F  61.9 ± 0.6
CC[C@@](C)(F)[C@H](C)O >> C=CC(C)(F)CC.O  72.7 ± 0.6
CC[C@@](C)(F)[C@H](C)O >> C.CCC(C)(F)C=O  90.2 ± 0.6
CC[C@@](C)(F)[C@H](C)O >> CC=O.CCC(C)F  94.9 ± 0.6